Calculated start, saddle point and product (electronic energies, gas phase; from a machine-learned potential, ±0.02 eV)

CCC1CCCCN1 → CCC1[CH-]CCC[NH2+]1 (hydrogen shift)

Reactant (Å):
C 1.570 1.766 -1.815
C 1.659 0.487 -0.993
C 0.502 0.291 -0.026
C 0.713 -0.939 0.846
C -0.467 -1.167 1.782
C -1.769 -1.221 0.991
C -1.904 0.019 0.124
N -0.749 0.131 -0.761
H 1.478 2.639 -1.168
H 0.716 1.755 -2.493
H 2.461 1.898 -2.427
H 1.701 -0.380 -1.654
H 2.585 0.497 -0.413
H 0.453 1.172 0.641
H 0.833 -1.803 0.187
H 1.638 -0.826 1.413
H -0.329 -2.083 2.358
H -0.519 -0.343 2.501
H -2.627 -1.297 1.661
H -1.771 -2.103 0.345
H -2.005 0.898 0.780
H -2.802 -0.040 -0.491
H -0.881 0.917 -1.381

Transition state (Å), 3.23 eV above it:
C 1.565 1.966 -1.580
C 1.732 0.638 -0.853
C 0.583 0.282 0.065
C 0.741 -1.032 0.778
C -0.380 -1.198 1.795
C -1.732 -1.265 1.078
C -1.864 -0.169 0.024
N -0.616 -0.115 -0.778
H 1.502 2.792 -0.872
H 0.660 1.992 -2.191
H 2.405 2.157 -2.246
H 1.869 -0.183 -1.561
H 2.635 0.662 -0.240
H 0.280 1.156 0.663
H -0.140 -1.176 -0.702
H 1.732 -1.178 1.204
H -0.248 -2.117 2.367
H -0.413 -0.375 2.528
H -2.572 -1.178 1.769
H -1.808 -2.232 0.578
H -2.017 0.808 0.481
H -2.695 -0.367 -0.650
H -0.732 0.394 -1.650

Product (Å), at 3.04 eV:
C 1.615 1.857 -1.629
C 1.753 0.545 -0.865
C 0.602 0.228 0.074
C 0.756 -0.979 0.888
C -0.380 -1.117 1.870
C -1.693 -1.291 1.107
C -1.872 -0.195 0.068
N -0.656 -0.066 -0.791
H 1.536 2.703 -0.948
H 0.733 1.874 -2.276
H 2.476 2.023 -2.274
H 1.883 -0.292 -1.552
H 2.652 0.573 -0.248
H 0.278 1.164 0.587
H -0.421 -0.987 -1.179
H 1.756 -1.089 1.301
H -0.236 -1.976 2.526
H -0.501 -0.232 2.530
H -2.565 -1.249 1.767
H -1.687 -2.262 0.610
H -2.001 0.776 0.545
H -2.726 -0.378 -0.583
H -0.811 0.633 -1.521

Changing bonds at start, saddle and product (Å; atoms numbered as listed): C4–H15 1.09, 1.73, 2.38; N8–H15 2.67, 1.16, 1.03